Computed reactions and barriers (gas phase, electronic energies; relative to separate molecules; products apart, ions in contact; closed-shell steps only)

CC[C:1]1([CH2:2]C)C(=O)C[BH:3]1>>CC/[C:1](C(=O)C[BH2:3])=[CH:2]\C
broken C1–B3, C2–H4; formed B3–H4
barrier 12.3 ± 0.6 kcal/mol, energy change -2.0 ± 0.6 kcal/mol

CC[C:1]1([CH2:2]C)C(=O)C[BH:3]1>>CC/[C:1](C(=O)C[BH2:3])=[CH:2]/C
broken C1–B3, C2–H4; formed B3–H4
barrier 13.4 ± 0.6 kcal/mol, energy change +1.6 ± 0.6 kcal/mol

CCC1(CC)[BH:1][CH2:2][C:3]1=O>>CCC(CC)([B:1]=[CH2:2])[CH:3]=O
broken B1–H4, C2–C3; formed C3–H4
barrier 39.5 ± 0.6 kcal/mol, energy change +14.6 ± 0.6 kcal/mol

CC[C:1]1(CC)C(=O)[CH2:3][BH:2]1>>CC[CH:1](CC)C(=O)[CH:3]=[BH:2]
broken C1–B2, C3–H4; formed C1–H4
barrier 50.0 ± 0.7 kcal/mol, energy change +12.1 ± 0.6 kcal/mol

C[C:3]1([O:2][CH3:1])C=[CH:4]CN1N>>C[C:3]1=C[CH2:4]CN1N.[CH2:1]=[O:2]
broken C1–H5, O2–C3; formed C4–H5
barrier 45.3 ± 0.6 kcal/mol, energy change +9.6 ± 0.6 kcal/mol

COC1(C)C=C[CH2:1][N:2]1[NH2:3]>>COC1(C)C=C[CH:1]=[N:2]1.[NH3:3]
broken C1–H4, N2–N3; formed N3–H4
barrier 63.0 ± 0.6 kcal/mol, energy change -14.0 ± 0.6 kcal/mol

CO[C:1]1([CH3:2])C=C[CH2:3]N1N>>CO[c:1]1cc[cH:3]n1N.[CH4:2]
broken C1–C2, C3–H4; formed C2–H4
barrier 64.7 ± 0.7 kcal/mol, energy change -1.0 ± 0.6 kcal/mol

CO[C:1]1(C)C=[CH:2]C[N:3]1N>>CO/[C:1](C)=C\[CH:2]1C[N:3]1N
broken C1–N3; formed C2–N3
barrier 96.4 ± 0.6 kcal/mol, energy change +25.0 ± 0.6 kcal/mol

PO/[CH:4]=N/[CH3:3].S1[C@H]2S[C:2](=[NH:1])[C@@H]12>>PO[C@@H:4](N=[CH2:3])[NH:1][C@H:2]1S[C@@H]2S[C@@H]21
broken C3–H5; formed N1–C4, C2–H5
barrier 44.8 ± 0.8 kcal/mol, energy change -3.0 ± 0.8 kcal/mol

CC[N:1]1C[CH2:2]C(Cl)=N1>>CC[NH+:1]1C[CH:2]=C(Cl)[N-]1
broken C2–H3; formed N1–H3
barrier 57.2 ± 0.6 kcal/mol, energy change +35.1 ± 0.6 kcal/mol

Cl[C:4]1=N[N:3]([CH2:2][CH3:1])CC1>>Cl[CH:4]1CC[N:3]=N1.[CH2:1]=[CH2:2]
broken C1–H5, C2–N3; formed C4–H5
barrier 64.4 ± 0.6 kcal/mol, energy change +27.2 ± 0.6 kcal/mol

CC[N:1]1N=[C:3](Cl)C[CH2:2]1>>CC/[N:1]=N/[C:3]1(Cl)C[CH2:2]1
broken N1–C2; formed C2–C3
barrier 74.0 ± 2.1 kcal/mol, energy change +24.4 ± 0.6 kcal/mol

ClC1=N[N:3]([CH2:2][CH3:1])CC1>>ClC1=N[NH:3]CC1.[CH2:1]=[CH2:2]
broken C1–H4, C2–N3; formed N3–H4
barrier 77.1 ± 0.6 kcal/mol, energy change +24.9 ± 0.6 kcal/mol

C[CH2:1][N:2]1CCC(Cl)=[N:3]1>>C/[CH:1]=[N:2]/CCC(Cl)=[NH:3]
broken C1–H4, N2–N3; formed N3–H4
barrier 86.5 ± 0.6 kcal/mol, energy change -11.1 ± 0.6 kcal/mol

CC(C)[C@@H]1CN[CH2:3][C@@H:2]1[O:1]C>>CC(C)C1CN[CH:3]=[CH:2]1.C[OH:1]
broken O1–C2, C3–H4; formed O1–H4
barrier 71.5 ± 0.7 kcal/mol, energy change +12.0 ± 0.7 kcal/mol

CC(C)[C@@H]1CN[CH2:3][C@@H]1[O:2][CH3:1]>>CC(C)[C@@H]1CN[C@H:3]2[C@@H]1[O:2]2.[CH4:1]
broken C1–O2, C3–H4; formed C1–H4, O2–C3
barrier 85.0 ± 0.7 kcal/mol, energy change +11.9 ± 0.7 kcal/mol

CO[C@@H]1C[NH:1][CH2:2][C@@H:3]1C(C)C>>COC(C[N:1]=[CH2:2])[CH2:3]C(C)C
broken N1–H4, C2–C3; formed C3–H4
barrier 108.5 ± 0.7 kcal/mol, energy change +12.1 ± 0.7 kcal/mol

Cc1no[cH:1]c[n:2](F)[o:3]1>>CC1=NO[CH:1](/C=[N:2]/F)[O:3]1
broken N2–O3; formed C1–O3
barrier 4.9 ± 0.7 kcal/mol, energy change -53.7 ± 0.6 kcal/mol

Cc1no[cH:1]c[n:2]([F:3])o1>>CC1=NO[CH:1]([F:3])C=[N:2]O1
broken N2–F3; formed C1–F3
barrier 33.5 ± 0.7 kcal/mol, energy change -48.4 ± 0.6 kcal/mol

C[c:1]1nocc[n:2]([F:3])[o:4]1>>C[c:1]1nocc[n+:2]1=[O:4].[F-:3]
broken C1–O4, N2–F3; formed C1–N2
barrier 39.5 ± 0.7 kcal/mol, energy change -10.3 ± 0.7 kcal/mol

C=C=NC1=[N:1][C:2]1(C)[OH:3]>>C=C=NC(=[NH:1])[C:2](C)=[O:3]
broken N1–C2, O3–H4; formed N1–H4
barrier 21.9 ± 2.1 kcal/mol, energy change -33.8 ± 0.6 kcal/mol

C=C=[N:1][C:2]1=[N:3][C:4]1(C)[OH:5]>>C=C=[NH:1].C[C:4]([C:2]#[N:3])=[O:5]
broken N1–C2, N3–C4, O5–H6; formed N1–H6
barrier 22.0 ± 2.1 kcal/mol, energy change -21.6 ± 0.6 kcal/mol

C[C:5]1([OH:6])[C:3]([N:2]=C=[CH2:1])=[N:4]1>>C([CH3:1])#[N:2].C[C:5]([C:3]#[N:4])=[O:6]
broken N2–C3, N4–C5, O6–H7; formed C1–H7
barrier 27.9 ± 0.6 kcal/mol, energy change -49.5 ± 0.6 kcal/mol

C=[C:1]=NC1=N[C:2]1(C)[OH:3]>>C=[C:1](/N=C1N=[C:2]/1C)[OH:3]
broken C2–O3; formed C1–O3
barrier 58.1 ± 0.6 kcal/mol, energy change -8.7 ± 0.6 kcal/mol

CC/C(=C\CF)C(=[O:1])[CH2:2]NC>>CCC(=C\CF)/C([OH:1])=[CH:2]\NC
broken C2–H3; formed O1–H3
barrier 67.2 ± 0.8 kcal/mol, energy change +11.4 ± 0.8 kcal/mol

NOC1=C[N:1](N)[CH2:2]1>>NOC(/C=[N:1]/N)=[CH2:2]
broken N1–C2
barrier 20.3 ± 0.5 kcal/mol, energy change -26.4 ± 0.5 kcal/mol

NOC1=C[N:1]([NH2:2])[CH2:3]1>>NOC1=C[N:1]=[CH:3]1.[NH3:2]
broken N1–N2, C3–H4; formed N2–H4
barrier 57.3 ± 2.1 kcal/mol, energy change +21.6 ± 0.5 kcal/mol

CC(=O)N=[C:4]=C[O:3][CH2:2]C=[CH2:1]>>CC(=O)/N=[C:4](\C=[O:3])[CH2:1]C=[CH2:2]
broken C2–O3; formed C1–C4
barrier 31.9 ± 0.7 kcal/mol, energy change -32.7 ± 0.7 kcal/mol

C=CCO[CH:1]=C=[N:2][C:3](=O)[CH3:4]>>C=CCO[CH2:1]C#[N:2].O=[C:3]=[CH2:4]
broken N2–C3, C4–H5; formed C1–H5
barrier 48.8 ± 0.7 kcal/mol, energy change +2.2 ± 0.7 kcal/mol

C[C@H]1[C@](C)([NH2:3])NC(=O)[O:2][C:1]1=S>>C[C@H]1[C@@](C)(NC(=O)[OH:2])[NH:3][C:1]1=S
broken C1–O2, N3–H4; formed C1–N3, O2–H4
barrier 42.5 ± 0.8 kcal/mol, energy change -1.6 ± 0.8 kcal/mol

C[C@@H]1C(=S)OC(=[O:1])[NH:2][C@@]1(C)N>>C[C@@H]1C(=S)OC([OH:1])=[N:2][C@@]1(C)N
broken N2–H3; formed O1–H3
barrier 49.7 ± 0.8 kcal/mol, energy change +12.7 ± 0.8 kcal/mol

C[C@H]1[C@](C)([NH2:3])NC(=O)O[C:1]1=[S:2]>>C[C@H]1[C@@]2(C)NC(=O)O[C@:1]1([SH:2])[NH:3]2
broken N3–H4; formed C1–N3, S2–H4
barrier 51.3 ± 0.8 kcal/mol, energy change +13.4 ± 0.8 kcal/mol

C[C@H]1C(=S)OC(=O)[NH:1][C@:2]1(C)[NH2:3]>>CC(C(=S)OC(=O)[NH2:1])[C:2](C)=[NH:3]
broken N1–C2, N3–H4; formed N1–H4
barrier 82.6 ± 0.8 kcal/mol, energy change +10.8 ± 0.8 kcal/mol

C/C(=[NH+]/[SH:1])O[C:2](C)(C)[CH3:3]>>CC1=[NH+][S:1][C:2](C)(C)O1.[CH4:3]
broken S1–H4, C2–C3; formed S1–C2, H4–C3
barrier 72.6 ± 0.6 kcal/mol, energy change +0.6 ± 0.6 kcal/mol

C/C(OC(C)(C)[CH3:3])=[NH+:1]/[SH:2]>>CC(OC(C)(C)[CH2:3][SH2+:2])=[NH:1]
broken N1–S2, C3–H4; formed S2–C3, S2–H4
barrier 81.0 ± 0.6 kcal/mol, energy change +11.2 ± 0.7 kcal/mol